[R]c1ccccn1 with nitrone (addition): computed barriers for 7 substituents R (gas phase, electronic energies; relative to separate molecules; lowest routes found; ±0.8 kcal/mol)

R = formyl: C=[N+](C)[O-].O=Cc1ccccn1 → CN(O)Cc1cccnc1C=O

barrier, reaction energy (kcal/mol)
ethyl: 35.5, -20.9
oxiranyl: 36.0, -20.3
formyl: 36.6, -20.8
hydroxymethyl: 37.8, -22.3
aminomethyl: 38.5, -21.1
silyl: 38.5, -23.7
vinyl: 40.7, -21.1